Easiest reactions found, calculated (electronic energies, gas phase; from a machine-learned potential, ±0.6 kcal/mol)

From CC(C)=C(Br)N=C=O
  CC(C)=C=NC(=O)Br   barrier 42 kcal/mol, reaction energy 21 kcal/mol  ([1,3] shift of a group)
  CC1(C)C(=O)N=C1Br   barrier 44 kcal/mol, reaction energy 16 kcal/mol  (ring closure (ring of 4))
  C=C(C)/C(Br)=N\C=O   barrier 48 kcal/mol, reaction energy 18 kcal/mol  ([1,5] hydrogen shift)
  CC1CC(=O)N=C1Br   barrier 86 kcal/mol, reaction energy -6 kcal/mol


From C/C=C/N=C(\C)Br
  C=C(Br)/N=C\CC   barrier 44 kcal/mol, reaction energy 7 kcal/mol  ([1,5] hydrogen shift)